Calculated reaction energies (gas phase, electronic energies; ±0.8 kcal/mol)

reaction, reaction energy (kcal/mol)
C[C@H]1[C@@H]2C(=C=S)[C@@H](Cl)[C@]12N=O>>C=C[C@@H]1C(=C=S)[C@@H](Cl)/C1=N/O  -21